Computed reactant, transition state and product (gas phase, electronic energies; from a machine-learned potential, ±1.8 kJ/mol)

NCC1CPO1 → C=CCN.O=P (retro-[2+2] cycloaddition)

Start (Å)
N 2.00 -0.44 -0.79
C 0.88 -0.66 0.11
C -0.45 -0.16 -0.41
C -1.58 -0.10 0.64
P -1.32 1.74 0.59
O -0.36 1.27 -0.70
H 2.00 0.53 -1.06
H 1.88 -0.98 -1.63
H 0.79 -1.73 0.33
H 1.09 -0.16 1.06
H -0.72 -0.68 -1.34
H -1.37 -0.62 1.57
H -2.55 -0.40 0.25
H -0.34 1.76 1.63

Saddle point (Å), 166 kJ/mol above the start
N 1.92 -0.35 -0.77
C 0.87 -0.73 0.15
C -0.52 -0.41 -0.27
C -1.59 -0.23 0.64
P -1.12 1.75 0.40
O -0.21 1.61 -0.86
H 1.73 0.60 -1.07
H 1.91 -0.94 -1.59
H 0.88 -1.82 0.29
H 1.05 -0.29 1.13
H -0.75 -0.53 -1.32
H -1.40 -0.45 1.69
H -2.59 -0.40 0.28
H -0.23 1.58 1.52

Product (Å), 69 kJ/mol from the start
N 1.76 -0.28 -0.64
C 0.82 -0.98 0.22
C -0.62 -0.84 -0.17
C -1.61 -0.49 0.66
P -0.86 2.24 0.09
O 0.05 2.36 -1.07
H 1.47 0.68 -0.80
H 1.81 -0.72 -1.54
H 1.09 -2.04 0.22
H 0.95 -0.63 1.25
H -0.85 -1.02 -1.21
H -1.41 -0.30 1.71
H -2.64 -0.42 0.33
H -0.00 1.83 1.19

Bond lengths, start to saddle to product (Å; atoms in order): C3-O6 1.46, 2.13, 3.39; C4-P5 1.86, 2.05, 2.88